Loss of carbon monoxide, calculated (gas phase, electronic energies; products apart, ions in contact; closed-shell steps only)

barrier, reaction energy in kJ/mol
O=[N+]([O-])CC#[O+] | O=[N+]1CO1.[C-]#[O+] | 143 ± 2 | +126 ± 2
[O+]#CCCF | C[CH+]F.[C-]#[O+] | 205 ± 2 | +105 ± 2
[O+]#CCC1CO1 | C1C2C[O+]12.[C-]#[O+] | 136 ± 1 | +104 ± 1
O=C=C(F)/N=N\C1=CC1 | FC1=NN=C2CC12.[C-]#[O+] | 134 ± 3 | -167 ± 3
CC(=O)CC#[O+] | CCC#[O+].[C-]#[O+] | 208 ± 1 | -21 ± 1
[O+]#CCC(F)(F)F | FC[C+](F)F.[C-]#[O+] | 242 ± 2 | +168 ± 2
CCC(C(O)=C=O)=C(C)C | CCC(C=O)=C(C)C.[C-]#[O+] | 260 ± 2 | -85 ± 2
C[SiH](Br)C(=O)C(=O)Cl | C[SiH](Br)C(=O)Cl.[C-]#[O+] | 102 ± 3 | -20 ± 2
[O+]#CCCO | CC=[OH+].[C-]#[O+] | 157 ± 1 | +8 ± 1
O=CCC#[O+] | CC#[O+].[C-]#[O+] | 140 ± 1 | -59 ± 1